Lowest calculated barriers found (electronic energies, gas phase; products apart, ions in contact; machine-learned potential)

reaction, reaction energy, barrier (kcal/mol)
CC1(Br)CCNCC1>>Br.C=C1CCNCC1  24 ± 1  44 ± 1
CC1(Br)CCNCC1>>CC1(CBr)CCNC1  8 ± 1  65 ± 1
CC1(Br)CCNCC1>>CC1=CC[NH2+]CC1.[Br-]  6 ± 1  65 ± 1
CC1(Br)CCNCC1>>CC1(Br)[CH-]C[NH2+]CC1  71 ± 1  76 ± 1
CC1(Br)CCNCC1>>Br.C[C@]12CCN[C@H]1C2  36 ± 1  78 ± 2
CC1(Br)CCNCC1>>C=NCCC(C)(C)Br  17 ± 1  110 ± 1